Calculated reactions, lowest barriers found (gas phase, electronic energies; relative to separate molecules; products apart, ions in contact; from a machine-learned potential)

reaction, reaction energy, barrier (eV)
CN(C)C1=CCC1.Cl >> CN(C)C1(Cl)CCC1  -1.02 ± 0.03  0.02 ± 0.02
CN(C)C1=CCC1.Cl >> CN(C)[C@H]1CC[C@@H]1Cl  -0.81 ± 0.02  1.79 ± 0.02
CN(C)C1=CCC1.Cl >> CCC=C=[N+](C)C.[Cl-]  0.53 ± 0.02  1.91 ± 0.02
CC(=O)C1(N=S)CCO1 >> C=C=O.S/N=C1/CCO1  0.06 ± 0.09  1.45 ± 0.09
CC(=O)C1(N=S)CCO1 >> CC(=O)C(CC[O-])=[N+]=S  0.90 ± 0.09  1.56 ± 0.09
CC(=O)C1(N=S)CCO1 >> CC(=O)/C(CC=O)=N/S  -1.58 ± 0.09  1.59 ± 0.10
CC(=O)C1(N=S)CCO1 >> CC12CCOC1=NSO2  -1.26 ± 0.09  1.66 ± 0.09
CC(=O)C1(N=S)CCO1 >> C=CO/C(=N\S)C(C)=O  -0.96 ± 0.09  1.80 ± 0.09
CC(=O)C1(N=S)CCO1 >> C=C([O-])C1([NH+]=S)CCO1  0.93 ± 0.09  1.81 ± 0.09